Calculated reactions, lowest barriers found (electronic energies, gas phase; reactants and products apart)

Reactions of CC1(N)C=C1.NP/C=C1/NO1
* C[C@]1(N)C[C@H]1[C@@]1(/C=P/N)NO1, activation energy 75 ± 3 kJ/mol, reaction energy -276 ± 3 kJ/mol  (addition)

* * *

Reactions of C[C@H]1CO[C@@H](S)[C@]1(C)[C@H](C)S
* C[C@@H](CO)[C@](C)(C=S)[C@H](C)S, activation energy 166 ± 3 kJ/mol, reaction energy +58 ± 3 kJ/mol
* CC=S.C[C@H]1[C@@H](C)CO[C@H]1S, activation energy 328 ± 3 kJ/mol, reaction energy +96 ± 3 kJ/mol
* C.C[C@H]1CO[C@@H](S)[C@]1(C)C=S, activation energy 375 ± 9 kJ/mol, reaction energy +80 ± 3 kJ/mol  (loss of methane)

* * *

Reactions of NO[C@H]1O[C@H]1F
* NOC(F)C=O, activation energy 124 ± 2 kJ/mol, reaction energy -76 ± 2 kJ/mol
* NOCC(=O)F, activation energy 193 ± 2 kJ/mol, reaction energy -139 ± 2 kJ/mol
* NOC(=O)CF, activation energy 278 ± 9 kJ/mol, reaction energy -138 ± 2 kJ/mol